Substituent effects on [R]C=CC(=O)OC with ammonia (addition), computed (gas phase, electronic energies; relative to separate molecules; lowest routes found; ±0.7 kcal/mol)

R = 2-hydroxyethyl: COC(=O)/C=C/CCO.N → COC(=O)CC(N)CCO

R,barrier / kcal/mol,reaction energy / kcal/mol
fluoro,39.0,-23.9
2-hydroxyethyl,42.0,-13.9
cyanomethyl,42.2,-16.9
silyl,44.8,-11.8
2-furyl,48.7,-9.6